Loss of propene: 5 computed examples (electronic energies, gas phase; products apart; closed-shell steps only; ±0.6 kcal/mol)

reaction energy in kcal/mol
CCCSC1=CCO1 → C=CC.S=C1CCO1: 3
CCCC(O)(Br)C=S → C=CC.O/C(Br)=C\S: 30
C/N=C(\C)CC(C)C → C=C(C)NC.C=CC: 26
C=C=C(CBr)C(C)C → C=CC.CC#CCBr: 26
CCCOC(CF)COCC → C=CC.CCOCC(O)CF: 14